Loss of acetone, calculated (gas phase, electronic energies; products apart; closed-shell steps only; ±0.5 kcal/mol)

reaction energy in kcal/mol
CC(C)(O)SC#CS>>CC(C)=O.S=C=CS  1.8
CC(C)(O)SC#CS>>CC(C)=O.SC#CS  16.5
C=C(C)OC(Br)CCO>>CC(C)=O.OC/C=C\Br  9.1
CC(C)(O)NC=S>>CC(C)=O.N=CS  22.7
CC1=C(C(C)(C)O)CC(C)O1>>CC(C)=O.CC1=CCC(C)O1  10.2
CC(C)(O)NC=S>>CC(C)=O.NC=S  11.6